Calculated relative energies of isomers, kJ/mol (electronic energies, gas phase; best shapes found)

isomer,energy
Nc1ccc(C(S)Br)o1,0
NC1(Br)C=C/C(=C\S)O1,34 ± 3
NC1(Br)CC=C(C=S)O1,35 ± 3

isomer,energy
N=C1C(=O)C(=O)CCC1=C=S,0
NC1=C([O-])C(=O)CC=C1C#[S+],103 ± 9
O=C1CCC2=C(N=[SH]#C2)C1=O,193 ± 3